Lowest calculated barriers found (electronic energies, gas phase; reactants and products apart)

Reactant: ClC1C=CN1.FC1=CCN1
Product: FC1=NC[C@H]1[C@@H]1C[C@@H](Cl)N1
Barrier: 24.0 ± 0.7 kcal/mol
Reaction energy: -48.5 ± 0.7 kcal/mol

Reactant: ClC1C=CN1.FC1=CCN1
Product: FC1=NC[C@H]1[C@@H]1CN[C@@H]1Cl
Barrier: 25.2 ± 0.7 kcal/mol
Reaction energy: -46.2 ± 0.7 kcal/mol

Reactant: ClC1C=CN1.FC1=CCN1
Product: FC1=NC[C@H]1[C@H]1CN[C@@H]1Cl
Barrier: 26.6 ± 0.7 kcal/mol
Reaction energy: -46.1 ± 0.7 kcal/mol

Reactant: ClC1C=CN1.FC1=CCN1
Product: F[C@]1([C@H]2C=N[C@@H]2Cl)CCN1
Barrier: 33.0 ± 0.7 kcal/mol
Reaction energy: -45.1 ± 0.7 kcal/mol

Reactant: ClC1C=CN1.FC1=CCN1
Product: F[C@]1([C@H]2C[C@H](Cl)N2)C=CN1
Barrier: 37.4 ± 0.7 kcal/mol
Reaction energy: -37.2 ± 0.7 kcal/mol

Reactant: CCC(C)(Br)[SiH2]O
Product: Br.C/C=C(/C)[SiH2]O
Barrier: 42.5 ± 0.5 kcal/mol
Reaction energy: 22.0 ± 0.5 kcal/mol

Reactant: CCC(C)(Br)[SiH2]O
Product: Br.C/C=C(\C)[SiH2]O
Barrier: 42.6 ± 0.5 kcal/mol
Reaction energy: 20.9 ± 0.5 kcal/mol

Reactant: CCC(C)(Br)[SiH2]O
Product: CC[C@H](C)[Si@@H](O)Br
Barrier: 43.6 ± 0.5 kcal/mol
Reaction energy: -34.6 ± 0.5 kcal/mol

Reactant: CCC(C)(Br)[SiH2]O
Product: Br.C=C(CC)[SiH2]O
Barrier: 47.5 ± 0.5 kcal/mol
Reaction energy: 22.9 ± 0.5 kcal/mol

Reactant: CCC(C)(Br)[SiH2]O
Product: CCC(CBr)[SiH2]O
Barrier: 58.0 ± 0.5 kcal/mol
Reaction energy: 3.9 ± 0.5 kcal/mol

Reactant: CCC(C)(Br)[SiH2]O
Product: C[C@@H](Br)[C@H](C)[SiH2]O
Barrier: 60.5 ± 0.5 kcal/mol
Reaction energy: 0.6 ± 0.5 kcal/mol

Reactant: CCC(C)(Br)[SiH2]O
Product: Br.CC/C(C)=[SiH]\O
Barrier: 66.1 ± 2.1 kcal/mol
Reaction energy: 45.2 ± 0.5 kcal/mol

Reactant: CCC(C)(Br)[SiH2]O
Product: Br.CC/C(C)=[SiH]/O
Barrier: 68.4 ± 2.1 kcal/mol
Reaction energy: 45.1 ± 0.5 kcal/mol

Reactant: CCN(C(=S)OC)C(C)N
Product: CC/N=C(/S)OC.CC=N
Barrier: 36.2 ± 0.7 kcal/mol
Reaction energy: 34.9 ± 0.7 kcal/mol

Reactant: CCN(C(=S)OC)C(C)N
Product: CC=N.CCNC(=S)OC
Barrier: 50.3 ± 0.8 kcal/mol
Reaction energy: 15.9 ± 0.7 kcal/mol

Reactant: CCN(C(=S)OC)C(C)N
Product: C=C.CO/C(S)=N/C(C)N
Barrier: 71.8 ± 0.7 kcal/mol
Reaction energy: 34.8 ± 0.7 kcal/mol

Reactant: CCN(C(=S)OC)C(C)N
Product: C=CN(CC)C(=S)OC.N
Barrier: 74.9 ± 0.7 kcal/mol
Reaction energy: 16.6 ± 0.7 kcal/mol

Reactant: CCN(C(=S)OC)C(C)N
Product: C=O.CCN([C]S)C(C)N
Barrier: 76.6 ± 0.7 kcal/mol
Reaction energy: 61.3 ± 0.7 kcal/mol

Reactant: CCN(C(=S)OC)C(C)N
Product: CC(N)N=C=S.CCOC
Barrier: 84.5 ± 0.7 kcal/mol
Reaction energy: 21.1 ± 0.7 kcal/mol

Reactant: CN1CC(F)=N1
Product: C=C(F)/N=N/C
Barrier: 31.8 ± 0.4 kcal/mol
Reaction energy: -6.4 ± 0.4 kcal/mol

Reactant: CN1CC(F)=N1
Product: C=NCC(=N)F
Barrier: 39.7 ± 2.0 kcal/mol
Reaction energy: -34.1 ± 0.4 kcal/mol

Reactant: CN1CC(F)=N1
Product: C[N+]1=CC(F)[N-]1
Barrier: 55.0 ± 0.4 kcal/mol
Reaction energy: 26.6 ± 0.5 kcal/mol

Reactant: CN1CC(F)=N1
Product: C=[N+]1CC(F)[N-]1
Barrier: 65.1 ± 0.5 kcal/mol
Reaction energy: 11.8 ± 0.4 kcal/mol